Calculated relative energies of isomers, kcal/mol (gas phase, no zero-point energy; best shapes found)

CC(=O)N[C@@H]1CCC[C@H](OS(C)(=O)=O)C1 < C/C(O)=N\[C@@H]1CCC[C@H](OS(C)(=O)=O)C1 < C=S(=O)(O)OC1CCCC(NC(C)=O)C1
0.0, 12.5 ± 1.1, 44.5 ± 1.1

C/N=C(\C=O)CCl < C/N=C1/COC1Cl < CNC1=COC1Cl
0.0, 14.1 ± 0.5, 24.6 ± 0.5

C=CCC(C=S)CC=C < C=CC/C=C/SCC=C < C=CCS[C@@H]1C[C@H]2C[C@H]21
0.0, 1.1 ± 0.6, 13.0 ± 0.6

O=CC1CCCS1 < OC1CC=CSC1 < C=CC[C@@H]1S[C@H]1O < C=CCC(O)C=S < C=CCS/C=C/O
0.0, 5.2 ± 0.5, 25.6 ± 0.5, 26.7 ± 0.5, 28.4 ± 0.5

CC(O)/C=C/C(=O)C(N)=O < C=CC(O)CC(=O)C(N)=O < C[C@@H]1O[C@H]1CC(=O)C(N)=O < C[C@@H]1O[C@H]1/C=C(\O)C(N)=O < C[C@@H]1O[C@H]1CC(=O)C(=N)O
0.0, 2.3 ± 0.7, 11.3 ± 0.7, 13.6 ± 0.7, 24.6 ± 0.7

O=C1SCCN1CO < O=C1OCNCCS1 < C=NCCSC(=O)O < O=C1OCN1CCS < OC12OCN1CCS2
0.0, 14.1 ± 0.6, 15.1 ± 0.6, 22.0 ± 0.6, 36.5 ± 0.6

CN(S)COCS < CN(CS)OCS < C[NH+](C[S-])OCS
0.0, 22.6 ± 0.5, 44.7 ± 0.5

COC1=NC=NC(C)N1 < COC1N=CN=C(C)N1 < COC1(C)N=CN=CN1 < CO/C(C)=N/C=N\C=N < CO/C(C)=N\C=N/C=N
0.0, 4.2 ± 0.6, 5.2 ± 0.6, 19.3 ± 0.6, 23.3 ± 0.6

CC1=C(C)C(C)(O)N=C1 < C/C(C#N)=C(\C)C(C)O < C=C(O)/C(C)=C(/C)C=N < CC(=C=N)/C(C)=C(\C)O < CC(=C=N)[C@@]1(C)C[C@@H]1O
0.0, 3.3 ± 0.6, 19.3 ± 0.6, 26.6 ± 0.6, 40.4 ± 0.6

CS(=O)(=O)O[C@@H]1CCC[C@@H](N)C1 < CC(CCCC=N)OS(C)(=O)=O < CCCC(CC=N)OS(C)(=O)=O < C=S(=O)(O)OC1CCCC(N)C1
0.0, 15.8 ± 0.8, 16.9 ± 0.8, 49.0 ± 0.8